Isomers, calculated energies in kcal/mol (gas phase, no zero-point energy; best shapes found; machine-learned potential, ±0.5 kcal/mol)

isomer,energy
CC1(C)CNCO1,0
C=NCC(C)(C)O,6
C=[NH+][CH-]C(C)(C)O,38

---

isomer,energy
CN1C[C@@H](Cl)CC[C@H]1N,0
CN1CNCCC(Cl)C1,14
C=CC(Cl)CN(C)CN,26

---

isomer,energy
CCC(=O)NCCNO,0
CCC(=O)N(O)CCN,2
CCC1(O)NCCN1O,9
CCC1(O)NCC[NH+]1[O-],19

---

isomer,energy
CC1(C)CCC(=O)O1,0
CC1CCC(=O)OC1,8
C=C(C)CCC(=O)O,12
CC1(O)CCC(=O)C1,12
CC1=CCC(O)(O)C1,19
C=C1CCC(O)(O)C1,22
CC1(C)CC=C(O)O1,25
C=C1CCC(O)OC1,30
C[C@@]12CC[C@@](O)(C1)O2,35

---

isomer,energy
NC(F)CC(=O)O,0
NC(CF)C(=O)O,10
NC(CF)=C(O)O,29
OC1(O)NC1CF,45
[NH3+]C([CH-]F)C(=O)O,78

---

isomer,energy
CC1(O)CC[Si](C)(C)O1,0
C[Si](C)(C)CCC(=O)O,17
C[Si](C)(C)OC1(O)CC1,29
C[Si](C)(C)CC=C(O)O,42